Calculated barriers (gas phase, electronic energies; closed-shell steps only)

reactant: CP(C)[C@H](O)[C@@H](O)CB(O)O
product: CP(C)/C(O)=C\CB(O)O.O
barrier: 68 ± 1 kcal/mol

reactant: CP(C)[C@H](O)[C@@H](O)CB(O)O
product: CP(C)C(O)/C=C/B(O)O.O
barrier: 70 ± 1 kcal/mol

reactant: CP(C)[C@H](O)[C@@H](O)CB(O)O
product: CP(C)C(=O)CCB(O)O.O
barrier: 75 ± 1 kcal/mol

reactant: CP(C)[C@H](O)[C@@H](O)CB(O)O
product: CP(C)/C=C(/O)CB(O)O.O
barrier: 75 ± 1 kcal/mol

reactant: CP(C)[C@H](O)[C@@H](O)CB(O)O
product: CB(O)O.CP(C)C(O)C=O
barrier: 86 ± 1 kcal/mol

* * *

reactant: N=C=NC(Cl)CCO
product: N=C(Cl)/N=C/CCO
barrier: 38 ± 1 kcal/mol

reactant: N=C=NC(Cl)CCO
product: Cl.N#C/N=C\CCO
barrier: 46 ± 1 kcal/mol

reactant: N=C=NC(Cl)CCO
product: Cl.N=C=N/C=C\CO
barrier: 51 ± 1 kcal/mol

reactant: N=C=NC(Cl)CCO
product: N#CN.OC/C=C/Cl
barrier: 55 ± 1 kcal/mol

reactant: N=C=NC(Cl)CCO
product: N=C1NC(Cl)CCO1
barrier: 58 ± 1 kcal/mol

reactant: N=C=NC(Cl)CCO
product: C=CO.N=C/N=C\Cl
barrier: 60 ± 1 kcal/mol

reactant: N=C=NC(Cl)CCO
product: N#CNC(Cl)CCO
barrier: 79 ± 1 kcal/mol

reactant: N=C=NC(Cl)CCO
product: C=O.CC(Cl)N=C=N
barrier: 96 ± 1 kcal/mol

* * *

reactant: C=CCN(CCl)COC
product: C=CC.COC/N=C/Cl
barrier: 49 ± 1 kcal/mol

reactant: C=CCN(CCl)COC
product: C=CC.COC/N=C\Cl
barrier: 61 ± 1 kcal/mol

reactant: C=CCN(CCl)COC
product: COCN1C[C@H](C)[C@H]1Cl
barrier: 93 ± 1 kcal/mol

reactant: C=CCN(CCl)COC
product: C.C=CCN(C=O)CCl
barrier: 94 ± 1 kcal/mol

reactant: C=CCN(CCl)COC
product: ClCN1CCCCOC1
barrier: 95 ± 1 kcal/mol

* * *

reactant: C[C@H](O)[C@H](O)[SiH3]
product: C/C(O)=C/[SiH3].O
barrier: 72 ± 1 kcal/mol

reactant: C[C@H](O)[C@H](O)[SiH3]
product: C=CC(O)[SiH3].O
barrier: 72 ± 1 kcal/mol

reactant: C[C@H](O)[C@H](O)[SiH3]
product: CC([SiH3])C(O)O
barrier: 85 ± 1 kcal/mol

reactant: C[C@H](O)[C@H](O)[SiH3]
product: C.O=CC(O)[SiH3]
barrier: 87 ± 1 kcal/mol

reactant: C[C@H](O)[C@H](O)[SiH3]
product: CC=O.OC[SiH3]
barrier: 89 ± 1 kcal/mol

reactant: C[C@H](O)[C@H](O)[SiH3]
product: CCO.O=C[SiH3]
barrier: 103 ± 1 kcal/mol

* * *

reactant: C[C@H](O)[C@H](O)c1ccc(C#N)cc1
product: C.N#Cc1ccc(C(O)C=O)cc1
barrier: 91 ± 1 kcal/mol

* * *

reactant: NC[C@H](O)[C@@H](O)[C@H]1CO1
product: CC(=O)[C@H](O)[C@@H](O)CN
barrier: 66 ± 2 kcal/mol

reactant: NC[C@H](O)[C@@H](O)[C@H]1CO1
product: NCC(O)/C(O)=C\CO
barrier: 69 ± 1 kcal/mol

reactant: NC[C@H](O)[C@@H](O)[C@H]1CO1
product: [NH3+]C[C-](O)[C@@H](O)[C@H]1CO1
barrier: 72 ± 1 kcal/mol

reactant: NC[C@H](O)[C@@H](O)[C@H]1CO1
product: N/C=C/[C@@H](O)[C@H]1CO1.O
barrier: 78 ± 1 kcal/mol

reactant: NC[C@H](O)[C@@H](O)[C@H]1CO1
product: NC/C(O)=C\C1CO1.O
barrier: 79 ± 1 kcal/mol